Isomers, calculated energies in kcal/mol (electronic energies, gas phase; best shapes found)

C[C@@H]1O[C@@H](N)OC1=O  0.0
CC(OC=N)C(=O)O  3.0 ± 0.6
C=NOC(=O)C(C)O  47.2 ± 0.6
CC1OCNOC1=O  47.9 ± 0.6
C=CC(=O)ONCO  51.9 ± 0.6
C[C@@H]1OCN2O[C@@]12O  60.6 ± 0.6
CC1=C(O)ONCO1  66.2 ± 0.6

C=C1C=C(N)C1(N)C(N)=O  0.0
C=C=C/C(N)=C(/N)C(N)=O  4.4 ± 0.7
C=C1C[C@@]2(N)NC(=O)[C@@]12N  10.2 ± 0.7
CC1=CC(=N)C1(N)C(=N)O  11.1 ± 0.7
C=C1C=C(N)C1(N)C(=N)O  14.0 ± 0.7

O=CN1C=CCC1  0.0
C/C=C\C=N\C=O  17.7 ± 0.5
C=C/C=C\N=C/O  21.9 ± 0.5
O=C/N=C/C1CC1  24.4 ± 0.5
O[C@@H]1[C@@H]2C=CCN12  34.3 ± 0.5

CS(=O)N1C=CCC1  0.0
C=C/C=C\[N-][S+](C)O  21.4 ± 0.6
[CH2-][S+](O)N1C=CCC1  30.8 ± 0.6

C=C(Cl)CC(N)=O  0.0
C=C(Cl)CC(=N)O  11.4 ± 0.5
C=C(Cl)/C=C(/N)O  17.3 ± 0.5
C=C(Cl)/C=C(\N)O  18.7 ± 0.5
NC1=CC(O)(Cl)C1  27.5 ± 0.5
NC1(O)C=C(Cl)C1  32.4 ± 0.5

CC(Cl)/C=[NH+]/[B-](F)(F)F  0.0
F[B-](F)(F)/[NH+]=C/CCCl  1.7 ± 0.6
FB(F)NC(F)CCCl  14.5 ± 0.6
F[B-](F)(F)[NH2+][C@@H]1C[C@H]1Cl  15.1 ± 0.6

N=CC1=CCC(=N)C1=O  0.0
N=CC1=C2ONC2C=C1  83.8 ± 0.7
N=CC1=CCC2=C1ON2  89.7 ± 0.6

C/N=C/CC/C(C)=C/OC  0.0
C=C(C)C(OC)/C(C)=N\C  0.7 ± 0.7
C=N[C@H](C)[C@H](OC)C(=C)C  3.9 ± 0.7
C=C(C)[C@@H](OC)[C@H]1CN1C  17.8 ± 0.7

ClC1=C=NN=CC1  0.0
C=C=NN=C=CCl  3.3 ± 0.5
C=C/N=N\C#CCl  12.9 ± 0.5
Cl[C]C1=NN=CC1  14.5 ± 2.1

C=C1C[C@H]2C[C@@H]1O[C@@H]2N  0.0
C=C(C)[C@@H]1C=C[C@@H](N)O1  9.8 ± 0.6
C=C(C)C(O)/C=C\C=N  20.5 ± 0.6